Calculated reaction path (gas phase, electronic energies; ±0.7 kcal/mol)

C=CN(C#CCC)C(C)(C)Br → CCC1=[C-][N+](C(C)(C)Br)=CC1 (ring closure (ring of 5))

25
reactant, positions in Å
C 0.965 2.256 0.914
C 1.566 1.235 0.304
N 0.903 0.121 -0.243
C -0.410 -0.021 0.055
C -1.585 -0.100 0.318
C -3.005 -0.168 0.664
C -3.437 1.034 1.504
C 1.650 -1.037 -0.636
C 2.839 -0.691 -1.514
C 0.764 -2.066 -1.304
Br 2.419 -1.942 1.013
H 1.565 3.070 1.284
H -0.106 2.293 1.048
H 2.637 1.207 0.190
H -3.602 -0.216 -0.248
H -3.195 -1.090 1.215
H -4.492 0.958 1.761
H -2.858 1.086 2.423
H -3.284 1.960 0.952
H 3.336 -1.609 -1.813
H 3.571 -0.068 -1.011
H 2.476 -0.172 -2.402
H 1.369 -2.920 -1.596
H 0.313 -1.621 -2.192
H -0.026 -2.400 -0.639

25
transition state, 42.3 kcal/mol above the reactant
C 0.120 1.603 0.773
C 1.092 0.806 0.191
N 0.670 -0.367 -0.335
C -0.665 -0.643 -0.117
C -1.289 0.165 0.684
C -2.675 0.540 1.070
C -2.777 1.838 1.863
C 1.595 -1.381 -0.806
C 2.751 -0.791 -1.589
C 0.873 -2.447 -1.599
Br 2.376 -2.273 0.804
H 0.443 2.382 1.455
H -0.704 1.915 0.128
H 2.152 0.994 0.241
H -3.312 0.592 0.185
H -3.056 -0.279 1.683
H -3.801 1.991 2.199
H -2.126 1.811 2.735
H -2.494 2.698 1.258
H 3.387 -1.598 -1.944
H 3.362 -0.120 -0.992
H 2.353 -0.246 -2.447
H 1.584 -3.220 -1.881
H 0.450 -1.994 -2.496
H 0.064 -2.878 -1.020

25
product, 14.1 kcal/mol relative to the reactant
C -0.360 1.639 0.048
C 0.831 0.933 -0.458
N 0.633 -0.343 -0.327
C -0.677 -0.731 0.248
C -1.242 0.491 0.462
C -2.589 0.709 1.072
C -2.520 1.443 2.412
C 1.603 -1.376 -0.701
C 2.839 -0.813 -1.369
C 0.912 -2.422 -1.549
Br 2.168 -2.207 0.986
H -0.073 2.307 0.867
H -0.796 2.272 -0.731
H 1.733 1.362 -0.864
H -3.228 1.274 0.387
H -3.048 -0.269 1.208
H -3.510 1.548 2.854
H -1.889 0.894 3.111
H -2.103 2.444 2.296
H 3.509 -1.637 -1.601
H 3.370 -0.117 -0.724
H 2.565 -0.318 -2.303
H 1.604 -3.236 -1.752
H 0.609 -1.963 -2.493
H 0.029 -2.784 -1.034

Changing bonds at start, saddle and product (Å; atoms numbered as listed): C1–C5 3.52, 2.01, 1.51


[BH3-]OC(=[OH+])CC(F)(F)F → F.[BH3-]OC(=[OH+])C=C(F)F (loss of hydrogen fluoride)

15
reactant, positions in Å
C -0.626 -1.254 -0.407
C 0.453 -0.314 0.027
O 0.224 0.844 0.383
O 1.645 -0.831 0.012
C -1.960 -0.600 -0.674
F -1.870 0.343 -1.610
F -2.482 -0.055 0.420
F -2.818 -1.527 -1.113
H -0.301 -1.767 -1.309
H -0.756 -2.006 0.371
H 2.238 -0.151 0.415
B 1.485 1.781 0.785
H 2.218 1.061 1.452
H 1.973 2.079 -0.273
H 1.018 2.669 1.426

15
transition state, 69.5 kcal/mol above the reactant
C -0.659 -1.147 -0.344
C 0.477 -0.290 -0.055
O 0.365 0.924 0.175
O 1.624 -0.908 -0.023
C -1.914 -0.581 -0.720
F -2.160 0.668 -0.736
F -2.608 -1.025 0.910
F -2.713 -1.251 -1.470
H -0.447 -2.104 -0.793
H -1.455 -1.328 0.771
H 2.276 -0.239 0.298
B 1.710 1.778 0.428
H 2.403 1.091 1.168
H 2.198 1.904 -0.666
H 1.346 2.781 0.960

15
product, 20.7 kcal/mol relative to the reactant
C -0.914 -1.137 -1.150
C 0.158 -0.361 -0.566
O -0.019 0.759 -0.059
O 1.326 -0.937 -0.624
C -2.177 -0.707 -1.204
F -2.619 0.431 -0.785
F 0.233 -0.637 2.591
F -3.137 -1.422 -1.714
H -0.684 -2.112 -1.542
H 0.705 0.123 2.354
H 1.950 -0.361 -0.131
B 1.206 1.553 0.577
H 1.915 0.712 1.123
H 1.788 2.071 -0.337
H 0.710 2.298 1.371

Bond lengths, start to saddle to product (Å; atoms in order): C1–H10 1.09, 1.38, 4.06; C5–F7 1.33, 1.83, 4.49; F7–H10 2.61, 1.20, 0.93